Lowest calculated barriers found (electronic energies, gas phase; products apart; machine-learned potential)

CC1=C(O)CCOC1(F)Br
- CC1=C(Br)OCCC1(O)F: activation energy 53.2 ± 0.7 kcal/mol; reaction energy 1.6 ± 0.7 kcal/mol  ([1,3] shift of a group)
- C/C(C(=O)F)=C(\O)CCBr: activation energy 57.9 ± 0.7 kcal/mol; reaction energy -12.1 ± 0.7 kcal/mol
- C[C@H]1C(=O)CCO[C@@]1(F)Br: activation energy 66.1 ± 0.7 kcal/mol; reaction energy -6.6 ± 0.7 kcal/mol  ([1,3] hydrogen shift)
- CC1=C=CCOC1(F)Br.O: activation energy 89.4 ± 0.7 kcal/mol; reaction energy 62.6 ± 0.7 kcal/mol  (loss of water)
- CCOC(F)(Br)C(C)=C=O: activation energy 92.5 ± 0.7 kcal/mol; reaction energy 16.9 ± 0.7 kcal/mol

CCC#CC(F)/C=C\O
- CCC#C/C=C/C=O.F: activation energy 22.1 ± 0.6 kcal/mol; reaction energy -0.7 ± 0.6 kcal/mol  (loss of hydrogen fluoride)
- CCC#CC(F)CC=O: activation energy 64.6 ± 0.6 kcal/mol; reaction energy -7.3 ± 0.6 kcal/mol  ([1,3] hydrogen shift)
- CCC#C[C@]1(F)C[C@@H]1O: activation energy 75.8 ± 0.6 kcal/mol; reaction energy 11.3 ± 0.6 kcal/mol
- CCC1=CC1(F)/C=C\O: activation energy 79.9 ± 0.6 kcal/mol; reaction energy 6.3 ± 0.6 kcal/mol
- CCC(=C=CF)/C=C\O: activation energy 80.2 ± 2.1 kcal/mol; reaction energy -2.6 ± 0.6 kcal/mol  ([1,3] shift of a group)

COC(OC)C(F)[SiH3]
- COC(C[SiH2]F)OC: activation energy 50.8 ± 0.6 kcal/mol; reaction energy -58.5 ± 0.6 kcal/mol
- COC(=C[SiH3])OC.F: activation energy 64.2 ± 0.6 kcal/mol; reaction energy -0.3 ± 0.6 kcal/mol  (loss of hydrogen fluoride)
- C.COC(=O)C(F)[SiH3]: activation energy 88.7 ± 2.1 kcal/mol; reaction energy -17.3 ± 0.6 kcal/mol  (loss of methane)

CCC/C(=C\N)S[SiH3]
- CCCC(=S)C(N)[SiH3]: activation energy 41.5 ± 0.6 kcal/mol; reaction energy 16.5 ± 0.6 kcal/mol  ([1,3] shift of a group)
- CCCC1(CN)[SiH2]S1: activation energy 66.9 ± 0.6 kcal/mol; reaction energy 1.0 ± 0.6 kcal/mol
- C=C(C=N)S[SiH3].CC: activation energy 69.8 ± 0.6 kcal/mol; reaction energy 18.7 ± 0.6 kcal/mol  (loss of ethane)
- CCC/C(=C\N)[SiH2]S: activation energy 81.3 ± 2.1 kcal/mol; reaction energy -12.7 ± 0.6 kcal/mol
- CCC=C=CN.[SiH3]S: activation energy 83.3 ± 0.6 kcal/mol; reaction energy 37.2 ± 0.6 kcal/mol

C=C[C@H]1O[C@H](CF)CC[C@@H]1O
- C/C=C\C(O)CCC(=O)CF: activation energy 52.2 ± 0.8 kcal/mol; reaction energy -0.7 ± 0.8 kcal/mol
- C=CCOC(CF)CCC=O: activation energy 95.5 ± 0.8 kcal/mol; reaction energy 13.9 ± 0.8 kcal/mol
- C=C[C@H](C=O)O[C@@H](CC)CF: activation energy 95.8 ± 0.8 kcal/mol; reaction energy 13.8 ± 0.8 kcal/mol

C=CC(C)(/C=C/CO)N=C
- C#N.C=C/C(C)=C/CCO: activation energy 40.5 ± 0.7 kcal/mol; reaction energy -5.4 ± 0.7 kcal/mol  (loss of hydrogen cyanide)
- C#CCO.C=N/C(C)=C/C: activation energy 68.6 ± 0.7 kcal/mol; reaction energy 33.0 ± 0.7 kcal/mol
- C=C[C@](C)(C[C@H]1CO1)N=C: activation energy 71.8 ± 0.7 kcal/mol; reaction energy 8.9 ± 0.7 kcal/mol
- C=C=CC(C)(C=C)N=C.O: activation energy 80.8 ± 0.7 kcal/mol; reaction energy 22.1 ± 0.7 kcal/mol  (loss of water)
- C=CC(C)(C=C)N=C.C=O: activation energy 90.0 ± 0.7 kcal/mol; reaction energy 20.0 ± 0.7 kcal/mol  (loss of formaldehyde)